Cycloaddition: 4 computed examples (gas phase, no zero-point energy; relative to separate molecules; ±0.05 eV)

barrier, reaction energy in eV
- C=CC(=O)S.CC1=CCBO1 → CC1=[O+][BH-]2CC1CC2C(=O)S: 0.41, -0.69
- CSC(=O)Cc1ccc(F)cc1.O=[O+][O-] → CSC(=O)CC1=CC=C(F)[C@@H]2OOO[C@H]12: 0.63, -0.99
- CSC(=O)Cc1ccc(C(F)(F)F)cc1.O=[O+][O-] → CSC(=O)CC1=C[C@@H]2OOO[C@]2(C(F)(F)F)C=C1: 0.68, -0.89
- C#[N+][O-].CSC(=O)Cc1ccc(F)cc1 → CSC(=O)CC1=C[C@@H]2C=NO[C@]2(F)C=C1: 1.03, -0.87